Calculated relative energies of isomers, kcal/mol (gas phase, electronic energies; best shapes found; from a machine-learned potential)

CS[C@H]1SC[C@H]1C  0.0
CC=C(SC)SC  0.9 ± 0.5
C=CC(SC)SC  5.8 ± 0.5
CS[C@H]1C[C@@H]1SC  10.5 ± 0.5
C=C[CH-][S+](C)SC  38.8 ± 0.5

CC(Cl)(CCl)C(=S)Cl  0.0
CC(Cl)(Cl)/C=C(\S)Cl  6.8 ± 0.6
C/C(=C\Cl)C(S)(Cl)Cl  9.0 ± 0.6
C[C@]1(Cl)[C@H](Cl)[C@@]1(S)Cl  15.7 ± 0.6

CC(CO)OC(=O)CCC(=O)O  0.0
C[C@H]1CO[C@@](O)(CCC(=O)O)O1  7.6 ± 0.5
CC(CO)OC1=CCC(O)(O)O1  36.2 ± 0.5
C[C@H](CO)O[C@]1(O)CC=C(O)O1  37.1 ± 0.5

CC(=O)OC(C)CC(N)=O  0.0
CC(=O)OC(C)CC(=N)O  11.8 ± 0.7
CC(=O)OC(C)/C=C(\N)O  19.1 ± 0.7
C=C(O)OC(C)CC(N)=O  27.3 ± 0.7
C[C@H]1C=C(N)O[C@@](C)(O)O1  28.8 ± 0.7

C=CC(C)(C=O)CF  0.0
C=C(CF)C1CCO1  19.1 ± 0.6
C[C@]1(CF)[C@H]2CO[C@H]21  30.4 ± 0.6

O=C1CCC2(Br)CC2=NO1  0.0
C=C(N=O)C1(Br)CCC1=O  8.5 ± 0.7
C=CC(=O)/C(Br)=C(\C)N=O  9.3 ± 0.7
C/C(N=O)=C(/Br)CC=C=O  10.8 ± 0.7
CC(=[N+]=O)C1(Br)CC=C1[O-]  37.9 ± 2.1
Br[C@]12CC[C@]13OCC2=NO3  75.6 ± 0.7

CC1=COC=C/C1=C\N=O  0.0
C#C/C(CN=O)=C(/C)C=O  37.7 ± 2.1
CC1=COC=C=C1CN=O  55.7 ± 2.1
CC1=C(CN=O)C#COC1  94.5 ± 2.1

C=N/N=C1\CCSSCP1O  0.0
OP(CSS)C1=CCCN=N1  11.7 ± 0.8
C=C/C(=N\N=C)P(O)CSS  20.2 ± 0.8
C=C=C(/N=N\C)P(O)CSS  49.4 ± 0.8

CC(=O)OSC(=O)SC=O  0.0
O=CCOSC(=O)SC=O  26.4 ± 0.7
O=CSC(=O)SOC1CO1  42.3 ± 0.7

C[C@H]1CC[C@@](C)(S)[C@H]1C  0.0
C=C[C@H](C)[C@](C)(S)CC  17.7 ± 0.6
CC[C@]1(C)CC[C@]1(C)S  17.8 ± 0.6
C/C=C(/C)C(C)(S)CC  19.1 ± 0.6